[3,3] sigmatropic shift, calculated (gas phase, electronic energies; closed-shell steps only)

reaction energy, barrier in kcal/mol
CC/C(C=O)=C(/C)SC=C=S | C#CSC(C=O)(CC)C(C)=S | 18 ± 1 | 30 ± 1
C=NC(Cl)(Cl)C(C=O)CC | CC/C=C/OCN=C(Cl)Cl | 11 ± 1 | 46 ± 1
C=C=C(F)NC=C | N=CCCC#CF | 9 ± 1 | 42 ± 1
N#CC(O)C1=NNC=C=C1 | OC=C=NC1=CNN=C=C1 | 38 ± 1 | 87 ± 2
C=C1C[SiH2]C(=C)N1 | C=C1CCC(=[SiH2])N1 | 24 ± 1 | 91 ± 1
CC#COC(F)=C=C(C)C | CC(=C=O)C(C)(C)C#CF | -20 ± 1 | 28 ± 1
C=CC[C@](Br)(N=C)[C@@H](C)Cl | C=CCC/N=C(\Br)C(C)Cl | -4 ± 1 | 28 ± 1
C=NC(=C)C(C)(N)C(=O)F | C=C=NCO/C(F)=C(\C)N | 34 ± 1 | 49 ± 1
C=NOC(N)/C(C)=C\F | C/C(=C/N)C(F)CN=O | 7 ± 1 | 36 ± 1
C=C=C(F)CCC=C | C=CCC(=C)C(=C)F | -19 ± 1 | 36 ± 1
CC1=CCN1OC=S | CC1=NCC1SC=O | -51 ± 1 | 20 ± 1
C=N[C@H](OC)[C@@](C)(C#N)N=C | CO/C=N\CC/N=C(/C)C#N | -11 ± 1 | 29 ± 1